Isomers, calculated energies in kJ/mol (gas phase, electronic energies; best shapes found)

isomer,energy
C=C/C=C1\CC1C=O,0
C=CC#CC/C=C\O,22 ± 1
CC=C=C1C/C1=C\O,128 ± 1
O[C@@H]1CC=C=C2C[C@@H]21,165 ± 1

isomer,energy
C/C=C1\CCC(O)\C1=N\C,0
C=NC1=C(CC)CCC1O,14 ± 3
C/C=C(CC)/C(C=O)=N\C,45 ± 3